Calculated reactions and barriers (gas phase, no zero-point energy; reactants and products apart; closed-shell steps only; machine-learned potential)

reactant: FC(F)C#[CH:1].N[NH2:2]
product: N[NH2+:2]/[CH:1]=[C-]/C(F)F
bonds: formed C1–N2
reaction energy: 17.7 ± 0.5 kcal/mol
barrier: 26.9 ± 0.5 kcal/mol

reactant: O=C(Br)C[CH2:2]C(c1ccc(C(F)(F)F)cc1)=[O:1]
product: O=C(Br)C/[CH:2]=C(/c1ccc(C(F)(F)F)cc1)[OH:1]
bonds: broken C2–H3; formed O1–H3
reaction energy: 10.5 ± 1.2 kcal/mol
barrier: 72.4 ± 1.2 kcal/mol

reactant: O=C(Br)C[CH2:2][C:1](=O)[c:3]1ccc(C(F)(F)F)cc1
product: FC(F)(F)c1cc[cH:3]cc1.O=C(Br)C[CH:2]=[C:1]=O
bonds: broken C1–C3, C2–H4; formed C3–H4
reaction energy: 33.1 ± 1.2 kcal/mol
barrier: 96.7 ± 1.2 kcal/mol

reactant: C=C/[N:1]=[CH:2]/CF.Cl[C:4]#CC=[CH2:3]
product: C=C[N:1]1[CH:2](CF)[CH2:3]C=C=[C:4]1Cl
bonds: formed N1–C4, C2–C3
reaction energy: -22.5 ± 0.8 kcal/mol
barrier: 23.9 ± 0.8 kcal/mol

reactant: Cl[C:4]#CC=[CH2:3].FC/C=N/[CH:2]=[CH2:1]
product: FC/C=N/[CH:2]1[CH2:1][C:4](Cl)=C=C[CH2:3]1
bonds: formed C1–C4, C2–C3
reaction energy: -23.1 ± 0.8 kcal/mol
barrier: 24.6 ± 0.8 kcal/mol

reactant: C=C[C:3]#[C:4]Cl.FC/C=N/[CH:2]=[CH2:1]
product: C=C[C:3]1=[C:4](Cl)[CH2:1][CH:2]1/N=C/CF
bonds: formed C1–C4, C2–C3
reaction energy: -42.2 ± 0.8 kcal/mol
barrier: 27.2 ± 2.1 kcal/mol

reactant: Cl[C:4]#CC=[CH2:3].FC/C=N/[CH:2]=[CH2:1]
product: FC/C=N/[CH:2]1[CH2:1][CH2:3]C=C=[C:4]1Cl
bonds: formed C1–C3, C2–C4
reaction energy: -22.4 ± 0.8 kcal/mol
barrier: 29.4 ± 0.8 kcal/mol

reactant: C=C/[N:1]=C/[CH2:2]F.ClC#C[CH:4]=[CH2:3]
product: C=C[N:1](/C=[CH:2]/F)[CH:4](C#CCl)[CH3:3]
bonds: broken C2–H5; formed N1–C4, H5–C3
reaction energy: -13.4 ± 0.8 kcal/mol
barrier: 37.3 ± 0.8 kcal/mol